Lowest calculated barriers found (gas phase, no zero-point energy; reactants and products apart; closed-shell steps only; ±0.5 kcal/mol)

**BrC1=N[C@@H]2C[C@H]12.C=CCSP**
  C=CCS[PH2]1N2C3CC3C21Br   ΔE 11 kcal/mol; barrier 18 kcal/mol

---

**CC/N=C/ON.N=C=CPN**
  C/C=N/C(ON)C(=N)CPN   ΔE -25 kcal/mol; barrier 44 kcal/mol

---

**CSC(O)C(=O)Cl**
  CSC=O.Cl.[C-]#[O+]   ΔE 9 kcal/mol; barrier 37 kcal/mol
  C=S.O/C=C(/O)Cl   ΔE 45 kcal/mol; barrier 50 kcal/mol
  CS.O=CC(=O)Cl   ΔE 21 kcal/mol; barrier 51 kcal/mol
  CSC(O)=C=O.Cl   ΔE 44 kcal/mol; barrier 51 kcal/mol
  C=S.O/C=C(\O)Cl   ΔE 45 kcal/mol; barrier 54 kcal/mol
  CS[C@@H]1O[C@@]1(O)Cl   ΔE 26 kcal/mol; barrier 57 kcal/mol
  CSC(Cl)C(=O)O   ΔE -10 kcal/mol; barrier 74 kcal/mol
  CS/C(O)=C(\O)Cl   ΔE 16 kcal/mol; barrier 77 kcal/mol